Calculated reactions (gas phase, electronic energies; closed-shell steps only; ±4 kJ/mol)

reactant: COc1ccc(CNC(=O)CN)cc1
product: CN.COc1ccc(CN=C=O)cc1
barrier: 394 kJ/mol